Computed barriers and reaction energies (gas phase, electronic energies; reactants and products apart; closed-shell steps only; ±2 kJ/mol)

N[NH2:3].O[B:2](O)[SiH2:1]Cl>>N[NH:3][SiH2:1]Cl.O[BH:2]O
broken Si1–B2, N3–H4; formed Si1–N3, B2–H4
ΔE = -87 kJ/mol   barrier 197 kJ/mol

OB(O)[SiH2:1]Cl.[NH2:2][NH2:3]>>OB(O)[SiH:1](Cl)[NH2:2].[NH3:3]
broken Si1–H4, N2–N3, N2–H5; formed Si1–N2, H4–N2, N3–H5
ΔE = -257 kJ/mol   barrier 227 kJ/mol